Calculated reactions (gas phase, electronic energies; relative to separate molecules; closed-shell steps only; from a machine-learned potential)

C/C=C(\C)C(C)N

| product | barrier (eV) | kind |
|---|---|---|
| C=C/C(C)=C/C.N | 3.21 ± 0.02 | loss of ammonia |
| CC[C@]1(C)N[C@@H]1C | 3.31 ± 0.02 |  |
| CC[C@]1(C)N[C@H]1C | 3.32 ± 0.02 |  |
| C/C=C/C.CC=N | 3.43 ± 0.09 |  |
| C=C/C(C)=C\C.N | 3.49 ± 0.02 | loss of ammonia |


O.O=C(O)CO[N+](=O)[O-]

| product | barrier (eV) | kind |
|---|---|---|
| O=[N+]([O-])OCC(O)(O)O | 1.92 ± 0.03 | addition |
| O=C(O)CO.O=[N+]([O-])O | 1.93 ± 0.03 |  |
| O=C(O)CO[N+]([O-])(O)O | 2.49 ± 0.03 | addition |


C=P(C)(C)C.CO[N+](=O)[O-]

| product | barrier (eV) | kind |
|---|---|---|
| COP(C)(C)(C)C[N+](=O)[O-] | 0.47 ± 0.03 |  |
| CON1OCP(C)(C)(C)O1 | 0.72 ± 0.03 | [3+2] cycloaddition |
| C=O.CON=O.CP(C)C | 0.89 ± 0.03 | loss of formaldehyde |


C=C1N(Cl)OCC1(N)F

| product | barrier (eV) | kind |
|---|---|---|
| NC1(F)CON=C1CCl | 1.11 ± 0.09 | [1,3] shift of a group |
| C=C1C(=N)CON1Cl.F | 2.19 ± 0.03 | loss of hydrogen fluoride |
| C[C@]12N[C@@]1(F)CON2Cl | 2.85 ± 0.03 |  |


C#N.CC(=O)CO[N+](=O)[O-]

| product | barrier (eV) | kind |
|---|---|---|
| C/C(=C/O[N+](=O)[O-])OC=N | 1.79 ± 0.03 | addition |
| CC(=O)CON1OC=NO1 | 2.05 ± 0.03 | [3+2] cycloaddition |


C=CO.CO[N+](=O)[O-]

| product | barrier (eV) | kind |
|---|---|---|
| CON1OCC(O)O1 | 1.30 ± 0.02 | [3+2] cycloaddition |
| CO[N+]([O-])(O)CC=O | 1.67 ± 0.02 | addition |